Isomers, calculated energies in kcal/mol (gas phase, electronic energies; best shapes found; ±0.8 kcal/mol)

C/C(O)=C/C(=O)N(C)CS(C)(=O)=O  0
CC(=O)CC(=O)N(C)CS(C)(=O)=O  3
CN1C=S(C)(=O)OC(C)(O)CC1=O  44
CC(=O)CC(=O)N(C)C=S(C)(=O)O  47
C=S(=O)(O)CN(C)C(=O)CC(C)=O  50
C=S1(=O)CN(C)C(O)(CC(C)=O)O1  59

CC1(C)CNCCCS1  0
C=CNCC(C)(C)SC  13
C=CCSC(C)(C)CN  13
C=CN(C)CC(C)(C)S  17

CC(C)CN(C)C(=O)C[N+](=O)[O-]  0
CC(C)CN(C)C(=O)CON=O  1
CC(C)CN(C)C(=O)/C=[N+](/[O-])O  4
C/N=C(\[O-])C[N+](=O)OCC(C)C  61

COCCN(C)C(C)=O  0
C=C(O)N(C)CCOC  26
C=C([O-])[NH+](C)CCOC  36